Lowest calculated barriers found (gas phase, electronic energies; relative to separate molecules; ±0.7 kcal/mol)

reaction, reaction energy, barrier (kcal/mol)
S=CNS.SPCCCBr -> SNCSP(S)CCCBr | -22.6 | 42.9
S=CNS.SPCCCBr -> SNC(S)P(S)CCCBr | -13.3 | 55.8
S=CNS.SPCCCBr -> SN[C@@H](S)[C@H](CCBr)PS | -7.7 | 70.9
C=C(/N=C(/C)CC=O)ON -> CC(=C/C=O)/N=C(\C)ON | -16.3 | 38.0